Addition: 15 computed examples (gas phase, no zero-point energy; relative to separate molecules; closed-shell steps only)

(barrier; kcal/mol)
CC(=O)O.O=C=CCc1ccco1 → CC(=O)OC(=O)CCc1ccco1: 14 ± 1
CC(=C=O)CF.CC(CO)CCl → C/C(CF)=C(/O)C(C)(CO)CCl: 91 ± 1
CC(=C=O)C(=O)O.P → C/C(C(=O)O)=C(/O)P: 39 ± 1
CC(=C=O)[N+](=O)[O-].P → CC(P)(C=O)[N+](=O)[O-]: 40 ± 1
C=P.NC(=O)CC=C=O → CPOC(=N)CC=C=O: 19 ± 1
C1=CCC=C1.O=C=CCC1CO1 → O=C(CCC1CO1)C1C=CC=C1: 32 ± 1
C#N.CC(=C=O)c1ccncc1 → C/C(C=O)=C1/C=CN=CC1C#N: 80 ± 1
C1=CCC=C1.CC([SiH3])=C=O → CC(=C=O)[SiH2]C1C=CCC1: 29 ± 1
N#CCC=C=O.O → N#CCC(O)[C]O: 62 ± 1
C/C=N/SC.NC1CNPC1 → CCN(SC)P1CC(N)CN1: 46 ± 1
BO.CC#CC(C)=C=O → CC=C=C(C)C(=O)BO: 41 ± 1
C=CO.O=C=CCC=O → O=C=CCCOCC=O: 50 ± 1
CP(C)CC=C=O.P → CP(C)CC(P)C=O: 43 ± 2
C=CCC(C)=C=O.CS → C=CC/C(C)=C(/O)SC: 29 ± 1
CC(C)=C=O.[SiH4] → CC(C)[C]O[SiH3]: 39 ± 1